Calculated reaction energies (electronic energies, gas phase; reactants and products apart; closed-shell steps only)

**C[Si@H]1C=C[C@]1(O)ON=C=O**

| product | reaction energy (kJ/mol) | kind |
|---|---|---|
| C[SiH](/C=C\C(=O)O)OC#N | -410 ± 3 |  |
| C=C[SiH](C)C(=O)ON=C=O | -85 ± 3 |  |

* * *

**CCN(O)/C(C)=N\C(C)C**

| product | reaction energy (kJ/mol) | kind |
|---|---|---|
| CC.CC(C)=N/C(C)=N/O | +11 ± 3 | loss of ethane |
| C=C=NC(C)C.CCNO | +132 ± 3 |  |

* * *

**C=N[C@]1(S)C[C@@H](C)N1**

| product | reaction energy (kJ/mol) | kind |
|---|---|---|
| C=N[C@]1([S-])C[C@@H](C)[NH2+]1 | +43 ± 2 | [1,3] hydrogen shift |
| C=NC(=S)NC(C)C | -109 ± 2 |  |

* * *

**NC1CC1(F)F**

| product | reaction energy (kJ/mol) | kind |
|---|---|---|
| C=C(F)C(N)F | -59 ± 2 |  |
| C=C(F)C=N.F | -9 ± 2 | loss of hydrogen fluoride |
| CC(F)(F)C=N | -92 ± 2 |  |
| FC1(F)C=C1.N | +129 ± 2 | loss of ammonia |
| F.NC1C=C1F | +173 ± 2 | loss of hydrogen fluoride |
| F.NC1=C(F)C1 | +171 ± 2 | loss of hydrogen fluoride |

* * *

**C=CC(C)=C=C=N[C@H]1N[C@@H]1F**

| product | reaction energy (kJ/mol) | kind |
|---|---|---|
| C=C/C(C)=C/C#N.FC1C=N1 | -50 ± 3 |  |
| C=C/C(C)=C/[C]N=C1NC1F | +97 ± 3 | [1,4] hydrogen shift |
| C=CC(C)=C=C=NC1C=N1.F | +88 ± 3 | loss of hydrogen fluoride |

* * *

**CC/C(P)=C(/F)C(C)CO**

| product | reaction energy (kJ/mol) | kind |
|---|---|---|
| C/C=C(\F)C(P)CC.C=O | +86 ± 3 | loss of formaldehyde |
| CCC(P)=C=C(C)CO.F | +101 ± 3 | loss of hydrogen fluoride |
| C=O.CC/C(F)=C(/P)CC | +83 ± 3 | loss of formaldehyde |

* * *

**CC(=C=S)C([SiH3])N=N**

| product | reaction energy (kJ/mol) | kind |
|---|---|---|
| CC1=C([S-])[NH+]=NC1[SiH3] | -96 ± 2 | ring closure (ring of 5) |
| C/C(C=S)=C/[SiH3].N#N | -253 ± 2 | loss of nitrogen |
| CC(=C=S)/C=N/N[SiH3] | -99 ± 2 | [1,3] shift of a group |
| CC(=C=S)/C([SiH3])=N/N | -41 ± 2 | [1,3] hydrogen shift |

* * *

**C1=CCNSC=1.CC(Cl)C(=N)N**

| product | reaction energy (kJ/mol) | kind |
|---|---|---|
| C[C@H](Cl)C(=N)N[C@@H]1C=CCNS1 | -208 ± 4 | addition |
| CC(Cl)C(N)(N)C1=CSNC=C1 | -193 ± 4 | addition |
| CC(Cl)C(N)(N)N1CC=C=CS1 | -44 ± 4 | addition |